Partners for CC=N: lowest computed barriers found (electronic energies, gas phase; relative to separate molecules; closed-shell steps only; ±1.7 kJ/mol)

| partner | products | barrier (kJ/mol) | reaction energy (kJ/mol) |
|---|---|---|---|
| methanethiol | CSC(C)N | 120 | -80 |
| cyclopentadiene | C[C@H]1N[C@H]2C=C[C@@H]1C2 | 84 | -66 |
| formaldehyde oxide | CC1NCOO1 | -21 | -251 |
| hydroxylamine | CC(N)ON | 169 | -80 |
| hydroxyborane | BOC(C)N | 131 | -65 |
| hydrogen cyanide | C=CNC=N | 147 | -51 |
| vinyl alcohol | CC(N)CC=O | 61 | -113 |
| 1-methoxybutadiene | CO[C@H]1C=CCN[C@H]1C | 111 | -113 |
| methylenetrimethylphosphorane | C/C=N/P(C)(C)(C)C | 72 | -32 |
| hydrogen peroxide | CC(N)OO | 133 | -89 |